Calculated reactions, lowest barriers found (electronic energies, gas phase; relative to separate molecules; machine-learned potential)

reaction, reaction energy, barrier (kJ/mol)
N#Cc1ccc(/C=C\CCl)cc1.S >> N#Cc1ccc(C(S)CCCl)cc1  -82 ± 4  196 ± 9
N#Cc1ccc(/C=C\CCl)cc1.S >> N#Cc1ccc(CC(S)CCl)cc1  -89 ± 4  210 ± 4
N#Cc1ccc(/C=C\CCl)cc1.S >> N#C[C@H]1C=C[C@@](S)(/C=C\CCl)C=C1  99 ± 4  225 ± 4
N#Cc1ccc(/C=C\CCl)cc1.S >> N#CC1=CC=C(/C=C\CCl)CC1S  50 ± 4  253 ± 4
N#Cc1ccc(/C=C\CCl)cc1.S >> N#CC1=CC/C(=C/C(S)CCl)C=C1  46 ± 4  254 ± 9